Calculated relative energies of isomers, kcal/mol (gas phase, no zero-point energy; best shapes found; machine-learned potential, ±0.6 kcal/mol)

| isomer | energy |
|---|---|
| COC(CF)C(C)=O | 0.0 |
| COC(C)C(=O)CF | 2.6 |
| C=CC(O)(CF)OC | 10.0 |
| CO/C(=C\F)C(C)O | 13.3 |
| CO/C(=C/F)C(C)O | 14.3 |
| CO[C@@]1(CF)O[C@H]1C | 18.1 |

| isomer | energy |
|---|---|
| CC(=O)CN(C=O)CF | 0.0 |
| O=CN(/C=C/CO)CF | 17.5 |
| O=CN(/C=C\CO)CF | 17.6 |
| O=CN1C[C@@H](CO)[C@H]1F | 19.8 |
| O=CN(CF)CC1CO1 | 28.0 |
| [CH2-]/[O+]=C\CN(C=O)CF | 75.3 |